Calculated reactions, lowest barriers found (electronic energies, gas phase; relative to separate molecules; machine-learned potential)

product, reaction energy, barrier (kcal/mol)

C1=CCC=C1.N#C/C=C/CC#N
N#CC[C@@H]1[C@@H](C#N)[C@H]2C=C[C@@H]1C2	-29 ± 1	16 ± 1  ([4+2] cycloaddition)
N#C/C=C/CC1=N[C@@H]2C=C[C@H]1C2	-4 ± 1	26 ± 1  ([4+2] cycloaddition)
N#C/C=C/[C@@H](C#N)[C@H]1C=CCC1	-21 ± 1	28 ± 1  (addition)
N#CC/C=C/C1=N[C@@H]2C=C[C@H]1C2	-6 ± 1	28 ± 1  ([4+2] cycloaddition)
N#CC/C=C/C(=N)C1C=CC=C1	-8 ± 1	36 ± 1  (addition)

---

C1=CCC=C1.CC(=O)C/C=C\C#N
CC(=O)/C=C/[C@@H](C#N)[C@H]1C=CCC1	-20 ± 1	29 ± 1  (addition)
CC(=O)C[C@@H]1C=C=N[C@H]2CC=C[C@H]21	18 ± 1	41 ± 2  ([4+2] cycloaddition)

---

C1=CCC=C1.CS(=O)(=O)/C=C/C#N
CS(=O)(=O)/C=C/C(=N)C1C=CC=C1	-10 ± 1	34 ± 1  (addition)
CS(=O)(=O)[C@@H]1C=C=N[C@H]2CC=C[C@H]21	11 ± 1	35 ± 1  ([4+2] cycloaddition)
CS1(=O)=CC(C#N)C2CC=CC2O1	10 ± 1	35 ± 1  ([4+2] cycloaddition)
CS1(=O)=CC(C#N)C2C=CCC2O1	10 ± 1	42 ± 1  ([4+2] cycloaddition)
C=S(=O)(/C=C/C#N)OC1C=CCC1	32 ± 1	58 ± 1  (addition)
CS(=O)(=O)C[C@@H](C#N)[C@@H]1C=C=CC1	37 ± 2	81 ± 1  (addition)

---

C1=CCC=C1.Cc1ccc(/C=C\C#N)cc1
Cc1ccc([C@@H]2[C@H](C#N)[C@@H]3C=C[C@H]2C3)cc1	-23 ± 1	17 ± 1  ([4+2] cycloaddition)